Lowest calculated barriers found (gas phase, electronic energies; products apart)

product, barrier, reaction energy (kJ/mol)

Start: C[SiH2]C=O
C[SiH3].[C-]#[O+]	202 ± 1	-11 ± 1
C[SiH]1CO1	212 ± 1	-38 ± 1
C/[SiH]=C/O	264 ± 1	108 ± 1


Start: O=[N+]([O-])C[SiH2]C(F)(F)F
C=[N+]([O-])O[SiH2]C(F)(F)F	97 ± 3	-34 ± 3
[O-]/[N+](O)=C/[SiH2]C(F)(F)F	253 ± 3	43 ± 3
[O-]/[N+](O)=C\[SiH2]C(F)(F)F	260 ± 3	43 ± 3
O=NOC[SiH2]C(F)(F)F	273 ± 3	22 ± 3


Start: O=[N+]([O-])[SiH2]COC(F)(F)F
O=NO[SiH2]COC(F)(F)F	41 ± 3	-76 ± 3
O=C(F)F.O=NOC[SiH2]F	110 ± 3	-104 ± 3
FC(F)(F)OC=[SiH2].O=NO	213 ± 3	222 ± 3